Loss of formaldehyde: 4 computed examples (gas phase, electronic energies; closed-shell steps only; from a machine-learned potential, ±2 kJ/mol)

(barrier; kJ/mol)
- CCC(=O)CC(C)CCOC → C=O.CCC(=O)CC(C)CC: 378
- O=C[B-]1([NH2+]O/C=C/F)CS1 → C=O.F/C=C/ONB1CS1: 268
- COC(N)(C#CCl)C=O → C=O.NC(=C=CCl)C=O: 163
- O=C(F)OCF → C=O.O=C(F)F: 267